Calculated barriers for different R in [R]CBr with formonitrile oxide (electronic energies, gas phase; relative to separate molecules; lowest routes found; machine-learned potential)

R = carboxy: C#[N+][O-].O=C(O)CBr → O=C(O)CO/N=C\Br

barrier, kcal/mol
C#[N+][O-].NCBr → NCO/N=C\Br: 24.8 ± 0.4
C#[N+][O-].COCBr → COCO/N=C\Br: 32.4 ± 0.5
C#[N+][O-].CSCBr → CSCO/N=C\Br: 38.8 ± 0.5
BrCc1ccncc1.C#[N+][O-] → Br/C=N\OCc1ccncc1: 44.0 ± 2.1
C#[N+][O-].OCCCBr → OCCCO/N=C\Br: 45.8 ± 0.7
C#[N+][O-].C=C(C)CBr → C=C(C)CO/N=C\Br: 48.9 ± 2.1
C#[N+][O-].COC(=O)CBr → COC(=O)CO/N=C\Br: 49.1 ± 0.7
C#[N+][O-].O=C(O)CBr → O=C(O)CO/N=C\Br: 49.5 ± 0.6
C#[N+][O-].CCCBr → CCCO/N=C\Br: 49.7 ± 0.6
C#[N+][O-].CC(=O)CBr → CC(=O)CO/N=C\Br: 51.0 ± 0.7
C#[N+][O-].CBr → CO/N=C\Br: 52.3 ± 0.5
C#[N+][O-].FC(F)(F)CBr → FC(F)(F)CO/N=C\Br: 53.3 ± 0.7